Computed reactions and their energies (gas phase, electronic energies; products apart; closed-shell steps only; ±0.6 kcal/mol)

**CC(C)C(O)CN(C)C**
→ CC(C)/C=C\N(C)C.O: ΔE 16 kcal/mol  (loss of water)
→ CC(C)/C=C/N(C)C.O: ΔE 11 kcal/mol  (loss of water)
→ CC(C)C=O.CN(C)C: ΔE 17 kcal/mol


**O[C@@H](C[C@@H]1CO1)c1ccc(F)cc1**
→ O=CCCC(O)c1ccc(F)cc1: ΔE -21 kcal/mol
→ CC(=O)CC(O)c1ccc(F)cc1: ΔE -30 kcal/mol
→ [CH2-]/[O+]=C\CC(O)c1ccc(F)cc1: ΔE 46 kcal/mol  (ring opening)
→ Fc1ccc(/C=C/C2CO2)cc1.O: ΔE 12 kcal/mol  (loss of water)
→ O[C@H]1C[C@@]2(CO2)[C@@H]2C=C(F)CC=C21: ΔE 17 kcal/mol


**C=C(C)C(C)O**
→ CC1OC1(C)C: ΔE 7 kcal/mol
→ C=CC(=C)C.O: ΔE 11 kcal/mol  (loss of water)
→ C[C@@H]1C[C@]1(C)O: ΔE 8 kcal/mol
→ C=CC.CC=O: ΔE 16 kcal/mol  (loss of acetaldehyde)
→ C.C=C(C)C=O: ΔE 8 kcal/mol  (loss of methane)